Computed barriers for different R in [R]CC(=O)O with dimethylamine (addition) (gas phase, no zero-point energy; relative to separate molecules; lowest routes found; from a machine-learned potential, ±0.7 kcal/mol)

R = amino: CNC.NCC(=O)O → CN(C)C(O)(O)CN

R,barrier / kcal/mol,reaction energy / kcal/mol
methoxy,29.6,-2.5
mercapto,30.4,-3.0
methoxycarbonyl,32.1,-4.8
difluoromethyl,32.5,-0.8
amino,32.7,-3.0
H,32.7,+0.5
trifluoromethyl,33.5,-1.3
cyanomethyl,33.7,-0.3
2-oxopropyl,34.4,+1.0
aminomethyl,34.9,-0.7
trimethylsilyl,35.5,+2.9